[1,2] shift of a group, calculated (gas phase, electronic energies; closed-shell steps only; machine-learned potential)

barrier in kJ/mol
CS(=O)/C=C/O[Si](C)(C)C | CSO/C=C/O[Si](C)(C)C | 293 ± 3
C=[N+]([O-])[O-] | [CH2-]ON=O | 318 ± 1
CCCN=N | C=[N+]([NH-])CC | 310 ± 2
O[C@H]1SC[C@H]2CN2[C@@H]1Cl | O[CH-][S+]1CC2CN2C1Cl | 328 ± 9
Br[C@H]1S[C@@H]2C[C@H]12 | Br[S+]1[CH-]C2CC21 | 184 ± 2
C1SC2=NCN(S1)S2 | C1N=C2SCS(=N1)S2 | 108 ± 9
C#CC1=[C-][O+]=CC1C | C#CC1(C)[C]OC=C1 | 156 ± 1
CC#CS[C]C(=N)F | CC#CSC(F)=C=N | 141 ± 3
BrC1CCS1 | Br[S+]1[CH-]CC1 | 163 ± 2
C=CC/C=N/ON | C=CC/C=N/[NH2+][O-] | 125 ± 9
N#CCC1C(=O)OC([O-])=C1Cl | [C-]#[N+]CC1C(=O)OC([O-])=C1Cl | 266 ± 3
CCC1=C(F)SCS[SiH2]1 | [CH2-][S+]1[SiH2]C(CC)=C(F)S1 | 261 ± 9